Loss of ethanol, calculated (gas phase, electronic energies; products apart; closed-shell steps only; from a machine-learned potential, ±0.6 kcal/mol)

(barrier, reaction energy; kcal/mol)
CCOC1CCCN1 → C1=CNCC1.CCO: 57, 19
CCO[C@]1(C[C@H](C)O)CO1 → CC(O)/C=C1/CO1.CCO: 78, 30
CCO/C(CC)=C(\O)CS → CC=C=C(O)CS.CCO: 83, 33
CCOC1CCCN1 → C1=NCCC1.CCO: 54, 13
CCOC(S)(Cl)CON → CCO.NOCC(=S)Cl: 42, 18